[1,3] hydrogen shift: 25 computed examples (gas phase, electronic energies; closed-shell steps only; ±0.6 kcal/mol)

reaction energy, barrier in kcal/mol
CN(C[SiH3])C(=O)CS(C)=O | CN(C[SiH3])/C([O-])=C/[S+](C)O | 15 | 45
CC(=O)N(C)CC(=O)O | CC(=O)N(C)C=C(O)O | 20 | 75
CN(CC(F)F)C(=O)CBr | CN(CC(F)F)/C(O)=C\Br | 28 | 65
CN(CCCl)C(=O)CS(C)(=O)=O | C=S(=O)(O)CC(=O)N(C)CCCl | 43 | 65
O=S1(=O)CCC=C1[SiH3] | O=S1(O)=CCC=C1[SiH3] | 44 | 92
O=S1(=O)CCC=C1B(O)O | O=S1(O)=CCC=C1B(O)O | 44 | 67
CC(=O)N(C)CB(O)O | C=C(O)N(C)CB(O)O | 28 | 66
C/C=C(/C(N)=O)C(S)S | C/C=C(/C(=N)O)C(S)S | 14 | 48
CN(C[SiH3])C(=O)CS(C)=O | CN(C[SiH3])/C([O-])=C\[S+](C)O | 28 | 50
C[C@@H](O)[C@H](Cl)C(O)=S | C[C@@H](O)[C@H](Cl)C(=O)S | -2 | 33
CC(=O)N(C)CS | C=C(O)N(C)CS | 24 | 66
C=CN(C)CC(=O)Cl | C=CN(C)/C=C(/O)Cl | 20 | 75
CN(CCCl)C(=O)CS(C)(=O)=O | CN(CCCl)C(=O)C=S(C)(=O)O | 39 | 63
C=C(C)CC(=O)N(C)COC(C)=O | CC(=O)OCN(C)C(=O)C=C(C)C | -3 | 79
C/C(Br)=C(/N)CF | C/C(Br)=C(/[NH3+])[CH-]F | 65 | 76
CC(=O)N(C)CCC(=O)O | C=C([O-])[NH+](C)CCC(=O)O | 38 | 74
CN(C)C(=O)CN | C[NH+](C)/C([O-])=C\N | 33 | 75
C[C@@]1([C@](N)(S)N=O)CN1 | C[C@@]1([C@](N)([S-])[NH+]=O)CN1 | 10 | 22
O=NC1CONC1=O | O=NC1CON=C1O | 3 | 54
COC(C)NC=O | COC(C)/N=C/O | 13 | 48
CN(C)C(=O)CC=O | CN(C)/C(O)=C/C=O | 14 | 52
CN(CS(C)(=O)=O)C(=O)Cc1ccco1 | CN(CS(C)(=O)=O)/C(O)=C/c1ccco1 | 17 | 67
COCN(C)C(C)=O | C=C(O)N(C)COC | 24 | 67
C=CC(=O)C(C)([SiH3])CO | C=C=C(O)C(C)([SiH3])CO | 28 | 75
CN(C)C(=O)CCF | C[NH+](C)/C([O-])=C/CF | 35 | 70